Calculated start, saddle point and product (gas phase, electronic energies; from a machine-learned potential, ±0.5 kcal/mol)

ClC1=C2CC2N1Cl → ClC#CC/C=N\Cl

10
reactant, positions in Å
Cl -0.54 -2.55 -1.38
C -0.24 -1.02 -0.70
C -1.11 0.02 -0.54
C -0.59 0.94 0.59
C 0.60 0.72 -0.19
N 1.07 -0.64 -0.37
Cl 1.67 -1.40 1.12
H -0.97 1.96 0.56
H -0.68 0.46 1.55
H 0.95 1.41 -0.94

10
transition state, 19.2 kcal/mol above the reactant
Cl -0.38 -2.01 -2.03
C -0.45 -0.90 -0.77
C -1.36 -0.09 -0.22
C -0.54 0.86 0.63
C 0.52 0.42 -0.33
N 1.33 -0.69 -0.14
Cl 1.50 -1.14 1.53
H -0.87 1.89 0.56
H -0.35 0.55 1.65
H 0.77 1.03 -1.19

10
product, -50.4 kcal/mol relative to the reactant
Cl -2.59 -1.45 -2.80
C -1.69 -0.90 -1.55
C -1.04 -0.48 -0.63
C -0.21 0.02 0.46
C 1.18 0.37 0.01
N 2.14 0.84 0.71
Cl 1.73 1.09 2.38
H -0.67 0.91 0.91
H -0.14 -0.71 1.27
H 1.44 0.22 -1.03

Changing bonds at start, saddle and product (Å; atoms numbered as listed): C2–N6 1.41, 1.90, 4.77; C3–C5 1.88, 1.95, 2.46


C=C(C=S)OCC → CCOC1=CSC1 (ring closure (ring of 4))

15
reactant, positions in Å
C 0.61 -0.30 -1.91
C -0.47 -0.17 -1.13
C -1.85 -0.24 -1.62
S -2.33 -0.49 -3.15
O -0.47 0.03 0.22
C 0.81 0.11 0.84
C 0.58 0.30 2.32
H 1.62 -0.24 -1.54
H 0.45 -0.47 -2.97
H -2.59 -0.08 -0.84
H 1.36 0.95 0.42
H 1.37 -0.80 0.64
H 1.54 0.38 2.83
H 0.00 1.20 2.51
H 0.04 -0.56 2.73

15
transition state, 34.8 kcal/mol above the reactant
C 0.29 -0.37 -1.94
C -0.71 -0.24 -0.93
C -1.95 -0.14 -1.52
S -1.80 -0.70 -3.12
O -0.49 -0.26 0.40
C 0.84 0.02 0.83
C 0.78 0.35 2.30
H 1.18 -0.97 -1.80
H 0.36 0.40 -2.70
H -2.85 0.25 -1.09
H 1.23 0.86 0.25
H 1.48 -0.85 0.65
H 1.79 0.55 2.68
H 0.16 1.22 2.48
H 0.36 -0.49 2.86

15
product, 6.2 kcal/mol relative to the reactant
C 0.06 -0.55 -1.95
C -0.87 -0.26 -0.81
C -2.07 -0.36 -1.40
S -1.43 -0.74 -3.03
O -0.56 -0.02 0.49
C 0.82 0.22 0.74
C 0.96 0.54 2.21
H 0.63 -1.47 -1.88
H 0.69 0.27 -2.28
H -3.09 -0.27 -1.07
H 1.16 1.05 0.13
H 1.40 -0.67 0.48
H 2.01 0.71 2.45
H 0.39 1.44 2.46
H 0.59 -0.28 2.81

Changing bonds at start, saddle and product (Å; atoms numbered as listed): C1–S4 3.19, 2.42, 1.84